Calculated barriers for different R in [R]CC(N)F (loss of chloromethane) (gas phase, electronic energies; products apart; closed-shell steps only; lowest routes found)

R = chloro: NC(F)CCl → CCl.N=CF

| R | barrier (kcal/mol) | reaction energy (kcal/mol) |
|---|---|---|
| phenyl | 86.7 ± 2.1 | 21.4 ± 0.7 |
| hydroxy | 91.7 ± 2.0 | 24.3 ± 0.3 |
| tert-butyl | 96.4 ± 2.1 | 18.5 ± 0.6 |
| H | 99.1 ± 2.0 | 18.9 ± 0.3 |
| methyl | 107.6 ± 0.4 | 20.9 ± 0.3 |
| chloro | 108.1 ± 0.4 | 20.6 ± 0.3 |
| 2-oxopropyl | 109.2 ± 0.6 | 21.3 ± 0.6 |
| cyanomethyl | 110.9 ± 0.5 | 20.2 ± 0.5 |